Calculated reactions, lowest barriers found (gas phase, no zero-point energy; products apart, ions in contact)

reactant: CCNCCOC(C)(C)N
product: CC(C)=N.CCNCCO
barrier: 2.29 ± 0.03 eV
reaction energy: 0.54 ± 0.03 eV

reactant: CCNCCOC(C)(C)N
product: C.C=NCCOC(C)(C)N
barrier: 3.70 ± 0.09 eV
reaction energy: 0.69 ± 0.03 eV

reactant: CCNCCOC(C)(C)N
product: CC(C)N.CCNCC=O
barrier: 3.92 ± 0.09 eV
reaction energy: 0.47 ± 0.03 eV

reactant: CCNCCOC(C)(C)N
product: C.CCNCCOC(C)=N
barrier: 4.05 ± 0.03 eV
reaction energy: 0.21 ± 0.03 eV

reactant: CCNCCOC(C)(C)N
product: C.C=C(N)OCCNCC
barrier: 4.17 ± 0.03 eV
reaction energy: 0.76 ± 0.03 eV

reactant: CC[C@H](C)[C@@](C)(F)S
product: CCC(C)C(C)=S.F
barrier: 1.94 ± 0.02 eV
reaction energy: 0.44 ± 0.02 eV

reactant: CC[C@H](C)[C@@](C)(F)S
product: C=C(S)C(C)CC.F
barrier: 2.38 ± 0.02 eV
reaction energy: 0.63 ± 0.02 eV

reactant: CC[C@H](C)[C@@](C)(F)S
product: CC/C(C)=C(/C)S.F
barrier: 2.51 ± 0.02 eV
reaction energy: 0.55 ± 0.03 eV

reactant: CC[C@H](C)[C@@](C)(F)S
product: C=C(F)C(C)CC.S
barrier: 2.91 ± 0.03 eV
reaction energy: 0.91 ± 0.02 eV

reactant: CC[C@H](C)[C@@](C)(F)S
product: CC/C(C)=C(\C)F.S
barrier: 2.98 ± 0.02 eV
reaction energy: 0.84 ± 0.03 eV

reactant: CC[C@H](C)[C@@](C)(F)S
product: CC(F)=S.CCCC
barrier: 3.33 ± 0.03 eV
reaction energy: 0.76 ± 0.02 eV

reactant: CC[C@H](C)[C@@](C)(F)S
product: CC[C@](C)(S)[C@H](C)F
barrier: 3.87 ± 0.03 eV
reaction energy: 0.01 ± 0.02 eV

reactant: CC[C@H](C)[C@@](C)(F)S
product: C.CCC(C)C(F)=S
barrier: 3.94 ± 0.09 eV
reaction energy: 0.60 ± 0.02 eV

reactant: CC[C@H](C)[C@@](C)(F)S
product: CC[C@H](C)[C@@H](F)CS
barrier: 4.09 ± 0.03 eV
reaction energy: 0.16 ± 0.02 eV

reactant: COCO/C(CN)=N\[N+]#N
product: C=[NH2+].COCOC#N.N#N
barrier: 1.13 ± 0.03 eV
reaction energy: -2.01 ± 0.03 eV

reactant: COCO/C(CN)=N\[N+]#N
product: [N-]=[N+]=NC1C[NH2+]COCO1
barrier: 1.72 ± 0.03 eV
reaction energy: -0.60 ± 0.03 eV

reactant: COCO/C(CN)=N\[N+]#N
product: C/[O+]=C\O/C(CN)=N\N=N
barrier: 2.47 ± 0.03 eV
reaction energy: 0.62 ± 0.03 eV

reactant: C[C@H]([C@@H](C)Cl)[C@H](O)S
product: C[C@@H](Cl)[C@@H](C)C=S.O
barrier: 1.88 ± 0.02 eV
reaction energy: 0.55 ± 0.02 eV

reactant: C[C@H]([C@@H](C)Cl)[C@H](O)S
product: C[C@@H](Cl)[C@@H](C)C=O.S
barrier: 2.18 ± 0.02 eV
reaction energy: 0.52 ± 0.02 eV

reactant: C[C@H]([C@@H](C)Cl)[C@H](O)S
product: CCC(C)Cl.OC=S
barrier: 3.28 ± 0.03 eV
reaction energy: 0.43 ± 0.02 eV

reactant: CONC(F)(Br)NCN
product: CON/C(F)=[NH+]/CN.[Br-]
barrier: 0.65 ± 0.03 eV
reaction energy: -0.16 ± 0.03 eV

reactant: CONC(F)(Br)NCN
product: COC(F)(NBr)NCN
barrier: 1.41 ± 0.03 eV
reaction energy: -0.82 ± 0.03 eV

reactant: CONC(F)(Br)NCN
product: CO/N=C(/Br)NCN.F
barrier: 1.50 ± 0.03 eV
reaction energy: 0.23 ± 0.03 eV

reactant: CONC(F)(Br)NCN
product: CON/C(Br)=N/CN.F
barrier: 1.89 ± 0.03 eV
reaction energy: 0.36 ± 0.03 eV

reactant: CONC(F)(Br)NCN
product: C=N.CONC(N)(F)Br
barrier: 2.92 ± 0.03 eV
reaction energy: 0.82 ± 0.03 eV

reactant: C=COC(C)(F)NS
product: C/C(F)=N\S.CC=O
barrier: 1.69 ± 0.02 eV
reaction energy: 0.23 ± 0.02 eV

reactant: C=COC(C)(F)NS
product: C/C(F)=N/S.CC=O
barrier: 1.76 ± 0.02 eV
reaction energy: 0.11 ± 0.03 eV

reactant: C=COC(C)(F)NS
product: C=CO/C(C)=N/S.F
barrier: 1.88 ± 0.02 eV
reaction energy: 0.38 ± 0.02 eV

reactant: C=COC(C)(F)NS
product: C=CO/C(C)=N\S.F
barrier: 1.93 ± 0.02 eV
reaction energy: 0.47 ± 0.02 eV

reactant: C=COC(C)(F)NS
product: C[C@H]1O[C@](C)(F)NS1
barrier: 2.20 ± 0.02 eV
reaction energy: -0.88 ± 0.02 eV

reactant: C=COC(C)(F)NS
product: C/C(F)=N/S.C=CO
barrier: 2.35 ± 0.02 eV
reaction energy: 0.51 ± 0.02 eV

reactant: C=COC(C)(F)NS
product: CC(=N)F.O=CCS
barrier: 2.76 ± 0.02 eV
reaction energy: -0.27 ± 0.02 eV